Partners for C=CC1=CCC1: lowest computed barriers found (gas phase, electronic energies; relative to separate molecules; machine-learned potential)

| partner | products | barrier (kJ/mol) | reaction energy (kJ/mol) |
|---|---|---|---|
| phenol | O=C1C=CC=CC1CCC1=CCC1 | 159 ± 2 | -5 ± 2 |
| pyridine | C1=C[C@H]2C[C@@H](C3=CCC3)[C@@H]1C=N2 | 125 ± 4 | -8 ± 4 |
| ozone | C=C[C@]12CC[C@H]1OOO2 | 13 ± 3 | -252 ± 3 |
| hydrogen bromide | BrCC=C1CCC1 | 80 ± 2 | -81 ± 2 |
| dimethylborane | CB(C)C(C)C1=CCC1 | 17 ± 3 | -128 ± 3 |
| dimethylamine | C/C=C1/CCC1N(C)C | 131 ± 3 | -89 ± 3 |
| aniline | NC1=C[C@H]2C=C[C@@H]1C[C@H]2C1=CCC1 | 149 ± 4 | 19 ± 4 |
| imidazole | C1=N[C@H]2[C@H](CC=C3CC[C@H]32)N1 | 126 ± 3 | -87 ± 3 |
| cyclopentadiene | C1=C[C@H]2C[C@@H]1C[C@H]2C1=CCC1 | 71 ± 2 | -102 ± 2 |
| phosphaethene | C1=C2CCC2PCC1 | 26 ± 2 | -195 ± 2 |